Calculated start, saddle point and product (electronic energies, gas phase; machine-learned potential, ±0.6 kcal/mol)

CC(N)/C(=C\N)CCP → C/C=C(/C=N)CCP.N (loss of ammonia)

Start (Å)
C 2.20 -0.35 1.06
C 1.52 0.63 0.11
N 1.46 2.00 0.67
C 0.13 0.21 -0.33
C -0.45 0.91 -1.32
N 0.14 1.99 -1.96
C -0.53 -0.97 0.33
C -1.92 -1.32 -0.20
P -2.57 -2.83 0.66
H 2.31 -1.33 0.60
H 1.64 -0.47 1.98
H 3.20 0.01 1.31
H 2.13 0.71 -0.79
H 2.36 2.26 1.04
H 0.80 2.03 1.44
H -1.42 0.62 -1.70
H -0.50 2.56 -2.48
H 0.72 2.54 -1.34
H -0.61 -0.79 1.41
H 0.10 -1.85 0.24
H -2.60 -0.48 -0.09
H -1.86 -1.56 -1.26
H -3.90 -2.75 0.19
H -2.88 -2.21 1.89

Saddle point (Å), 36.7 kcal/mol above the start
C 2.27 -0.39 0.94
C 1.51 0.42 -0.07
N 1.34 2.07 0.68
C 0.21 0.02 -0.48
C -0.38 0.85 -1.44
N 0.15 2.00 -1.79
C -0.53 -1.06 0.27
C -1.94 -1.33 -0.23
P -2.73 -2.69 0.75
H 2.51 -1.36 0.51
H 1.69 -0.56 1.84
H 3.21 0.09 1.22
H 2.12 0.81 -0.89
H 2.18 2.58 0.92
H 0.69 2.03 1.45
H -1.32 0.53 -1.89
H -0.38 2.44 -2.53
H 0.88 2.47 -0.18
H -0.60 -0.81 1.34
H 0.03 -2.01 0.24
H -2.54 -0.42 -0.19
H -1.91 -1.66 -1.27
H -4.06 -2.51 0.31
H -2.94 -1.95 1.94

Product (Å), 8.3 kcal/mol from the start
C 1.99 -1.23 -0.05
C 1.15 -0.07 -0.45
N 2.78 2.73 0.44
C -0.12 0.17 -0.09
C -0.80 1.39 -0.57
N -0.17 2.42 -0.99
C -0.97 -0.75 0.75
C -1.80 -1.70 -0.11
P -2.83 -2.82 0.96
H 2.34 -1.76 -0.94
H 1.46 -1.95 0.58
H 2.87 -0.88 0.48
H 1.62 0.67 -1.09
H 3.18 3.66 0.42
H 2.53 2.55 1.40
H -1.89 1.36 -0.54
H -0.82 3.14 -1.29
H 1.92 2.76 -0.09
H -1.64 -0.15 1.38
H -0.34 -1.32 1.43
H -2.42 -1.14 -0.81
H -1.13 -2.34 -0.69
H -3.66 -3.34 -0.05
H -3.78 -1.85 1.36

Changing bonds at start, saddle and product (Å; atoms numbered as listed): C2-N3 1.48, 1.82, 3.36; N6-H18 1.01, 1.83, 2.29; N3-H18 2.20, 1.04, 1.02